Lowest calculated barriers found (gas phase, no zero-point energy; reactants and products apart; from a machine-learned potential, ±2 kJ/mol)

Reactant: Cl.O=C(O)C/C=C\O
Product: O=C(O)CCC(O)Cl
Barrier: 94 kJ/mol
Reaction energy: -81 kJ/mol

Reactant: Cl.O=C(O)C/C=C\O
Product: O.O=C(Cl)C/C=C\O
Barrier: 114 kJ/mol
Reaction energy: 47 kJ/mol

Reactant: Cl.O=C(O)C/C=C\O
Product: O=C(O)CC(Cl)CO
Barrier: 188 kJ/mol
Reaction energy: -58 kJ/mol


Reactant: NO.O=C(O)C/C=C/O
Product: O=CCCC(=O)O.[NH3+][O-]
Barrier: 80 kJ/mol
Reaction energy: 61 kJ/mol

Reactant: NO.O=C(O)C/C=C/O
Product: NOC(O)CCC(=O)O
Barrier: 206 kJ/mol
Reaction energy: -104 kJ/mol


Reactant: C=CC(=C)C.C=CC/C=C/O
Product: CC1=CCC(C/C=C/O)CC1
Barrier: 108 kJ/mol
Reaction energy: -184 kJ/mol

Reactant: C=CC(=C)C.C=CC/C=C/O
Product: C=CCC(C=O)C/C(C)=C\C
Barrier: 181 kJ/mol
Reaction energy: -122 kJ/mol